Isomers by computed energy, eV (electronic energies, gas phase; best shapes found; machine-learned potential, ±0.015 eV)

CCC(=O)F  0.00
CC(F)C=O  0.92
C/C(F)=C\O  1.32
C[C@@H]1O[C@H]1F  1.59
C[C@@H]1O[C@@H]1F  1.60